Easiest reactions found, calculated (gas phase, electronic energies; products apart, ions in contact; closed-shell steps only)

Reactions of C/C=C1/[C@@H](O)CC(=O)[C@@]1(O)S
* C/C=C1\C(=S)C(=O)CC1O.O, activation energy 1.70 ± 0.03 eV   ΔE = 0.52 ± 0.03 eV
* C/C=C1\C(=O)C(=O)CC1O.S, activation energy 2.04 ± 0.03 eV   ΔE = 0.62 ± 0.03 eV
* C/C=C(\C(O)=S)C(O)CC=O, activation energy 3.18 ± 0.03 eV   ΔE = 0.29 ± 0.03 eV

Reactions of CC([O-])(O)CF
* CC(=O)CF.[OH-], activation energy 0.90 ± 0.02 eV   ΔE = 0.67 ± 0.02 eV
* CC([O-])(F)CO, activation energy 1.04 ± 0.02 eV   ΔE = -0.47 ± 0.02 eV
* CCC([O-])(O)F, activation energy 1.69 ± 0.02 eV   ΔE = -0.93 ± 0.02 eV
* CC(O)(O)[CH-]F, activation energy 2.01 ± 0.02 eV   ΔE = 1.40 ± 0.02 eV
* [CH2-]C(O)(O)CF, activation energy 2.06 ± 0.02 eV   ΔE = 1.42 ± 0.02 eV

Reactions of NOCC(=O)C(O)O
* NOCC(=O)C=O.O, activation energy 1.98 ± 0.02 eV   ΔE = 0.51 ± 0.02 eV
* NO/C=C(\O)C(O)O, activation energy 2.11 ± 0.02 eV   ΔE = 0.25 ± 0.02 eV
* NO/C=C(/O)C(O)O, activation energy 3.11 ± 0.02 eV   ΔE = 0.40 ± 0.02 eV

Reactions of C[C@@H]1C[C@@]1(C)C(F)=C=S
* CC1=C(F)C(=S)C(C)C1, activation energy 1.70 ± 0.03 eV   ΔE = -1.94 ± 0.03 eV
* CC1=C(F)C(=S)CC1C, activation energy 1.77 ± 0.03 eV   ΔE = -1.91 ± 0.03 eV
* C/C=C/C(C)=C(/F)C=S, activation energy 2.28 ± 0.09 eV   ΔE = -1.01 ± 0.03 eV
* CC12CC1(C)C(F)=[C-][SH+]2, activation energy 2.84 ± 0.03 eV   ΔE = 1.56 ± 0.03 eV
* C=C1CC1C.FC#CS, activation energy 3.42 ± 0.03 eV   ΔE = 2.71 ± 0.03 eV